[1,3] hydrogen shift, calculated (electronic energies, gas phase; closed-shell steps only; ±0.7 kcal/mol)

(barrier; kcal/mol)
- N#CC(N)(S)CB(O)O → N#CC([NH3+])([S-])CB(O)O: 28
- CCO/N=C(N)\C(C)=C\OC → CCONC(=N)/C(C)=C/OC: 47
- NPC(N)(N)N → N[P-]C(N)(N)[NH3+]: 51
- CS(=O)(=O)C(N)(C#N)CO → C=S(=O)(O)C(N)(C#N)CO: 65
- C/N=N/CCc1ccccc1 → CN/N=C/Cc1ccccc1: 66
- CN1CNC(=N)C1 → CN1C=C(N)NC1: 75